Computed reactions, easiest found (gas phase, no zero-point energy; products apart; closed-shell steps only; ±0.7 kcal/mol)

{
  "reactant": "CCN(C)C(C)=C=N",
  "reactions_kcal_mol": [
    {
      "product": "C=[N+](CC)[C-](C)C=N",
      "reaction_energy": 4.4,
      "barrier": 33.7,
      "type": "[1,4] hydrogen shift"
    },
    {
      "product": "C/N=C(/C)C=N.C=C",
      "reaction_energy": 7.3,
      "barrier": 55.2,
      "type": "loss of ethylene"
    },
    {
      "product": "CCN(C)C1(C)C=N1",
      "reaction_energy": 12.0,
      "barrier": 60.9
    },
    {
      "product": "CCC(=N)/C(C)=N/C",
      "reaction_energy": -26.2,
      "barrier": 70.5,
      "type": "[1,3] shift of a group"
    }
  ]
}

{
  "reactant": "CC(C)/C=C(/O)SPCN",
  "reactions_kcal_mol": [
    {
      "product": "CC(C)C=C=O.NCPS",
      "reaction_energy": 18.8,
      "barrier": 55.5
    },
    {
      "product": "CC(C)=CC(O)=S.NCP",
      "reaction_energy": 22.6,
      "barrier": 59.2
    },
    {
      "product": "C=N.CC(C)/C=C(/O)SP",
      "reaction_energy": 30.3,
      "barrier": 61.0
    },
    {
      "product": "C=N.CC(C)CC(=O)SP",
      "reaction_energy": 10.7,
      "barrier": 61.8
    },
    {
      "product": "CC(C)C#CSPCN.O",
      "reaction_energy": 30.2,
      "barrier": 84.6,
      "type": "loss of water"
    }
  ]
}

{
  "reactant": "C[C@@H]1NOC(N)=N[C@H]1C=N",
  "reactions_kcal_mol": [
    {
      "product": "CC=N.N=C/C=N/C(N)=O",
      "reaction_energy": -19.4,
      "barrier": 30.2,
      "type": "retro-[4+2] cycloaddition"
    },
    {
      "product": "C/C=N\\O/C(N)=N\\C=C/N",
      "reaction_energy": 5.1,
      "barrier": 37.5
    },
    {
      "product": "C[C@@H]1NOC(=N)N[C@H]1C=N",
      "reaction_energy": 4.4,
      "barrier": 48.8,
      "type": "[1,3] hydrogen shift"
    },
    {
      "product": "C[C@H](NO)[C@H](C=N)N=C=N",
      "reaction_energy": 20.4,
      "barrier": 62.9
    }
  ]
}